Isomers by computed energy, kJ/mol (gas phase, electronic energies; best shapes found; ±2 kJ/mol)

isomer,energy
CC1=CCNCC1C,0
C[C@@]12CCNC[C@@H]1C2,40
C=C[C@@H](C)[C@H](C)C=N,50
C=NCC(C)C(=C)C,73
C=NC/C=C(/C)CC,77

---

isomer,energy
CC(Cl)C#CC1=CNCO1,0
CC(Cl)=C=C=C1CNCO1,19
C=NCC(O)=C=C=C(C)Cl,50